Calculated reactions (electronic energies, gas phase; reactants and products apart; closed-shell steps only; machine-learned potential)

CC(C)(C)c1c[cH:1][cH:3][o+:2]1CO>>CC(C)(C)/C(C=[C:1]=[CH2:3])=[O+:2]\CO
broken C1–H4, O2–C3; formed C3–H4
barrier 223 ± 2 kJ/mol   ΔE = 29 ± 2 kJ/mol

C[C:3]1=N[CH2:4]C=N1.ClC1O[C:2](=[CH2:1])S1>>C[C:3]1([C@:2]2([CH3:1])O[C@H](Cl)S2)N=C[CH:4]=N1
broken C4–H5; formed C1–H5, C2–C3
barrier 117 ± 4 kJ/mol   ΔE = -98 ± 4 kJ/mol

CC1=N[CH2:3]C=[N:4]1.ClC1O[C:2](=[CH2:1])S1>>Cc1n[cH:3]c[n:4]1[C@:2]1([CH3:1])O[C@H](Cl)S1
broken C3–H5; formed C1–H5, C2–N4
barrier 119 ± 4 kJ/mol   ΔE = -147 ± 4 kJ/mol

CC1=[N:3]C[CH:4]=N1.ClC1O[C:2](=[CH2:1])S1>>CC1=N[C@@H:4]2C[N:3]1[CH2:1][C@:2]21O[C@H](Cl)S1
formed C1–N3, C2–C4
barrier 136 ± 4 kJ/mol   ΔE = -56 ± 4 kJ/mol

C[C:3]1=N[CH2:4]C=N1.ClC1O[C:2](=[CH2:1])S1>>C[C:3]1([CH2:1][C@H:2]2O[C@H](Cl)S2)N=C[CH:4]=N1
broken C4–H5; formed C1–C3, C2–H5
barrier 150 ± 4 kJ/mol   ΔE = -89 ± 4 kJ/mol

C1=NC([CH3:3])=[N:4]C1.ClC1O[C:2](=[CH2:1])S1>>Cl[C@@H]1O[C@:2]([CH3:1])([N:4]2CC=NC2=[CH2:3])S1
broken C3–H5; formed C1–H5, C2–N4
barrier 189 ± 4 kJ/mol   ΔE = -62 ± 4 kJ/mol

C=C1O[CH:1](Cl)S1.CC1=[N:2]C[CH:3]=N1>>C=C1O[C@:1](Cl)([C@H:3]2C[NH:2]C(C)=N2)S1
broken C1–H4; formed C1–C3, H4–N2
barrier 234 ± 4 kJ/mol   ΔE = -101 ± 4 kJ/mol

C[C@H]1CCO[C@H:1]([CH2:2][Cl:3])[S:4]1>>C[C@H]1CCO[C@H:1]([Cl:3])[CH2:2][S:4]1
broken C1–S4, C2–Cl3; formed C1–Cl3, C2–S4
barrier 205 ± 3 kJ/mol   ΔE = 4 ± 3 kJ/mol

C[C@H]1CCO[C@H:1]([CH2:2][Cl:3])S1>>CC1CCO[C:1](=[CH2:2])S1.[ClH:3]
broken C1–H4, C2–Cl3; formed Cl3–H4
barrier 273 ± 3 kJ/mol   ΔE = 63 ± 3 kJ/mol

C[C@H]1CCO[C@H:1]([CH2:2]Cl)[S:3]1>>CC(CCO/[CH:1]=[CH:2]/Cl)[SH:3]
broken C1–S3, C2–H4; formed S3–H4
barrier 298 ± 3 kJ/mol   ΔE = 79 ± 3 kJ/mol

C[C@H]1CC[O:1][C@H:2]([CH2:3]Cl)S1>>CC(CC[OH:1])S/[CH:2]=[CH:3]/Cl
broken O1–C2, C3–H4; formed O1–H4
barrier 301 ± 3 kJ/mol   ΔE = 57 ± 3 kJ/mol

C[C@@H]1S[C@@H](CCl)[O:3][CH2:2][CH2:1]1>>C[C@H](S[C@@H](CCl)[OH:3])[CH:1]=[CH2:2]
broken C1–H4, C2–O3; formed O3–H4
barrier 331 ± 3 kJ/mol   ΔE = 45 ± 3 kJ/mol

ClC[C@H]1OCC[C@H:2]([CH3:1])[S:3]1>>ClCC1OCC[CH2:2][CH2:1][S:3]1
broken C1–H4, C2–S3; formed C1–S3, C2–H4
barrier 391 ± 3 kJ/mol   ΔE = 19 ± 3 kJ/mol

C/C(Cl)=C1\S/C(=[CH:1]\C)[N:2]1[CH2:3][NH2:4]>>C/C(Cl)=C1\SC([CH2:1]C)=[N:2]1.[CH2:3]=[NH:4]
broken N2–C3, N4–H5; formed C1–H5
barrier 183 ± 3 kJ/mol   ΔE = 78 ± 3 kJ/mol

C/C=C1\S/C(=[C:1](\C)Cl)[N:2]1[CH2:3][NH2:4]>>C/C=C1\SC([CH:1](C)Cl)=[N:2]1.[CH2:3]=[NH:4]
broken N2–C3, N4–H5; formed C1–H5
barrier 188 ± 3 kJ/mol   ΔE = 80 ± 3 kJ/mol

C/C=C1\S/C(=C(\C)Cl)[N:1]1[CH2:2][NH2:3]>>C/C=C1\S/C(=C(\C)Cl)[NH:1]1.[CH2:2]=[NH:3]
broken N1–C2, N3–H4; formed N1–H4
barrier 225 ± 3 kJ/mol   ΔE = 97 ± 3 kJ/mol

C/C=C1\S/[C:1](=C(\C)Cl)[N:2]1[CH2:3]N>>C/C=C(S/[CH:1]=C(\C)Cl)/[N:2]=[CH:3]\N
broken C1–N2, C3–H4; formed C1–H4
barrier 326 ± 3 kJ/mol   ΔE = -37 ± 3 kJ/mol

COCP(/C(C)=[CH:1]/C)[OH:2]>>COC/[P+](=C(\C)[CH2:1]C)[O-:2]
broken O2–H3; formed C1–H3
barrier 207 ± 3 kJ/mol   ΔE = 36 ± 3 kJ/mol

C/C=C(\C)[P:1]([OH:2])[CH2:3]OC>>C/C=C(\C)[P:1]=[O:2].CO[CH3:3]
broken P1–C3, O2–H4; formed C3–H4
barrier 296 ± 3 kJ/mol   ΔE = 66 ± 3 kJ/mol

COC[P:2](/C(C)=C/[CH3:1])[OH:3]>>COC/[P:2]=C(\C)C=[CH2:1].[OH2:3]
broken C1–H4, P2–O3; formed O3–H4
barrier 316 ± 3 kJ/mol   ΔE = 141 ± 3 kJ/mol

C[C@@](Cl)(C#N)[C@@:1]1([CH3:2])CC[S:3]1>>CC(Cl)(C#N)[C:1](CC[SH:3])=[CH2:2]
broken C1–S3, C2–H4; formed S3–H4
barrier 240 ± 9 kJ/mol   ΔE = 32 ± 3 kJ/mol

CCC[NH:1][C:2](N)([CH3:3])[C:4](C)=[S:5]>>CCC/[N:1]=[C:2](\N)[CH2:3][CH:4](C)[SH:5]
broken N1–H6, C2–C4, C3–H7; formed C3–C4, C4–H7, S5–H6
barrier 303 ± 3 kJ/mol   ΔE = -48 ± 3 kJ/mol

C[C:2](/C=C\Cl)=[CH2:1].C[NH:3]C1=[CH:4]CN1>>C[C:2](/C=C\Cl)([CH3:1])[CH:4]1CN/C1=[N:3]/C
broken N3–H5; formed C1–H5, C2–C4
barrier 140 ± 4 kJ/mol   ΔE = -148 ± 4 kJ/mol

C=C(C)/C=C\Cl.CNC1=[CH:1]C[NH:2]1>>C=C(C)/C=C\Cl.CNC1=[N:2]C[CH2:1]1
broken N2–H3; formed C1–H3
barrier 286 ± 4 kJ/mol   ΔE = -59 ± 4 kJ/mol